Easiest calculated reactions found for CF, by partner (electronic energies, gas phase; reactants and products apart; closed-shell steps only)

| partner | products | barrier (kcal/mol) | reaction energy (kcal/mol) |
|---|---|---|---|
| methylborane | CBCF.[H][H] | 24.3 ± 0.3 | 2.0 ± 0.3 |
| diazomethane | C/N=N\CF | 46.6 ± 0.4 | -8.9 ± 0.3 |
| methylenetrimethylphosphorane | CCP(C)(C)(C)F | 50.0 ± 0.6 | -48.9 ± 0.5 |
| 1,3-butadiene | C/C=C\CCF | 57.5 ± 2.0 | -23.8 ± 0.4 |
| acetic acid | COC(C)=O.F | 57.8 ± 0.5 | -3.3 ± 0.4 |
| 2-methoxybutadiene | C/C=C(\CCF)OC | 59.1 ± 2.1 | -23.6 ± 0.6 |
| hydrazine | CNN.F | 61.7 ± 0.3 | -8.8 ± 0.3 |
| N,N-dimethylvinylamine | CC(CF)N(C)C | 61.9 ± 0.5 | -20.3 ± 0.5 |
| methanol | COC.F | 63.3 ± 0.4 | -4.1 ± 0.3 |
| silane | C.F[SiH3] | 66.0 ± 0.2 | -55.6 ± 0.2 |
| hydrazoic acid | CN=[N+]=[N-].F | 66.1 ± 0.4 | -7.0 ± 0.3 |
| hydrogen sulfide | CS.F | 66.4 ± 0.2 | -10.1 ± 0.2 |
| water | CO.F | 67.3 ± 0.3 | 0.9 ± 0.2 |
| methanethiol | CSC.F | 67.3 ± 0.3 | -12.8 ± 0.3 |
| pyrrole | Cn1cccc1.F | 68.0 ± 0.5 | -9.1 ± 0.5 |
| trimethylamine | C.F.[CH]N(C)C | 84.2 ± 0.5 | 35.6 ± 0.4 |